Lowest calculated barriers found (electronic energies, gas phase; products apart; ±2 kJ/mol)

reaction, barrier, reaction energy (kJ/mol)
O=C=C(F)S/C=C/Br >> O=C1[C@@H](Br)[C@@H]2S[C@]12F  109  -52
O=C=C(F)S/C=C/Br >> FC#COC(Br)C=S  263  +203
O=C=C(F)S/C=C/Br >> C#CBr.O=CC(F)=S  268  +117